Calculated relative energies of isomers, kJ/mol (gas phase, electronic energies; best shapes found; ±1.8 kJ/mol)

isomer,energy
CC(=O)C(N)N,0
CC(=N)C(N)O,6
CC(N)(O)C=N,13
CC(N)(N)C=O,14
C=C(N)C(N)O,30
C[C@]1(N)O[C@@H]1N,66